Computed reactions and their energies (electronic energies, gas phase; reactants and products apart; closed-shell steps only; machine-learned potential)

From C1=C2CP12.C[C@]1(N)N[C@H]1F
* C[C@@]1(N)[C@H](F)N1[C@@H]1C=PC1, ΔE -244 ± 3 kJ/mol

From C=C1NC(=O)S1
* C=C=S.N=C=O, ΔE 82 ± 2 kJ/mol
* C=C=N.O=C=S, ΔE 41 ± 2 kJ/mol
* C=C1N=C(O)S1, ΔE 80 ± 2 kJ/mol

From CC(C)C(C)NOCO
* C=O.CC(C)C(C)NO, ΔE 77 ± 3 kJ/mol
* CC(=N)C(C)C.OCO, ΔE -100 ± 3 kJ/mol
* CC(C)NC(C)OCO, ΔE -129 ± 3 kJ/mol
* CNC(OCO)C(C)C, ΔE -120 ± 3 kJ/mol

From N/C=C/C=N/O.O=C1[C@H]2C[C@@H]1S2
* N[C@H]1C=CN(O)[C@@]2(O1)[C@H]1C[C@@H]2S1, ΔE -14 ± 4 kJ/mol
* NC/C=C\[N+](O)=C1\CC([S-])C1=O, ΔE -28 ± 4 kJ/mol

From FC1=C(CCl)NS1
* N=C(CCl)C(F)=S, ΔE -105 ± 2 kJ/mol

From C/C(F)=C\CF.C=CSC(N)O
* C=C(F)[C@H](CF)CCS[C@@H](N)O, ΔE -93 ± 4 kJ/mol
* C=C(F)[C@H](CF)[C@@H](C)S[C@@H](N)O, ΔE -96 ± 4 kJ/mol
* C=CS[C@H](O)N[C@](C)(F)CCF, ΔE -107 ± 4 kJ/mol
* C=C[C@](C)(F)[C@H](CF)S[C@@H](N)O, ΔE -105 ± 4 kJ/mol